Calculated barriers (electronic energies, gas phase; closed-shell steps only; from a machine-learned potential)

Reactant: C#C[C@@]1(C)CS[C@@H](P)C1
Product: C[C@@]12C=CP[C@@H](C1)SC2
Barrier: 57 ± 2 kcal/mol

Reactant: C#C[C@@]1(C)CS[C@@H](P)C1
Product: C#CC(C)(CS)CC=P
Barrier: 60 ± 1 kcal/mol

Reactant: C=C=C1[SiH2]C1C
Product: C=C[SiH2]C#CC
Barrier: 27 ± 1 kcal/mol

Reactant: C=C=C1[SiH2]C1C
Product: C=C1[SiH2]/C1=C\C
Barrier: 38 ± 2 kcal/mol

Reactant: C=C=C1[SiH2]C1C
Product: C=C=C[SiH2]C=C
Barrier: 48 ± 2 kcal/mol

Reactant: C=C=C1[SiH2]C1C
Product: CC1=C2[C@@H](C)[Si@@H]12
Barrier: 68 ± 1 kcal/mol

Reactant: C/C=C(\F)C(F)=C=S
Product: CC1C(=S)C(F)=C1F
Barrier: 22 ± 1 kcal/mol

Reactant: C/C=C(\F)C(F)=C=S
Product: C=CC1(F)C(F)=C1S
Barrier: 47 ± 1 kcal/mol

Reactant: C/C=C(\F)C(F)=C=S
Product: CC(F)C(F)=C=C=S
Barrier: 71 ± 2 kcal/mol

Reactant: C/C=C(\F)C(F)=C=S
Product: C=C/C(F)=C(/F)C=S
Barrier: 71 ± 1 kcal/mol